Computed reactions, easiest found (electronic energies, gas phase; relative to separate molecules; products apart, ions in contact; closed-shell steps only; from a machine-learned potential)

Start: C=CCC(C)(Br)CO

| product | barrier (eV) | reaction energy (eV) | kind |
|---|---|---|---|
| Br.C=C/C=C(\C)CO | 1.86 ± 0.02 | 0.85 ± 0.03 | loss of hydrogen bromide |
| Br.C=C/C=C(/C)CO | 1.91 ± 0.02 | 0.88 ± 0.03 | loss of hydrogen bromide |
| C[C@H]1C[C@@](C)(Br)CO1 | 2.52 ± 0.02 | -0.45 ± 0.02 |  |
| C=C(Br)CO.C=CC | 2.77 ± 0.02 | 1.26 ± 0.02 | loss of propene |
| CC1(Br)CCCOC1 | 3.05 ± 0.02 | -0.53 ± 0.02 |  |
| C[C@H]1C[C@@](C)(Br)[C@@H]1O | 4.15 ± 0.03 | -0.06 ± 0.02 |  |

---

Start: COC(Cl)(OC)C(C)(C)C

| product | barrier (eV) | reaction energy (eV) | kind |
|---|---|---|---|
| CC(C)(C)C(=O)Cl.COC | 2.88 ± 0.03 | 0.09 ± 0.03 |  |
| Cl.[CH2-]/[O+]=C(/OC)C(C)(C)C | 3.06 ± 0.03 | 3.18 ± 0.03 | loss of hydrogen chloride |
| C=O.COC(Cl)C(C)(C)C | 3.75 ± 0.03 | 0.57 ± 0.03 | loss of formaldehyde |
| CCl.COC(OC)=C(C)C | 3.99 ± 0.03 | 1.16 ± 0.03 | loss of chloromethane |
| C.C=C(C)C.COC(=O)Cl | 4.08 ± 0.03 | 0.36 ± 0.03 |  |
| C=C(C)C.COC(Cl)OC | 4.62 ± 0.03 | 0.99 ± 0.03 |  |

---

Start: CO[C@](C)(F)[C@@H](C)N

| product | barrier (eV) | reaction energy (eV) | kind |
|---|---|---|---|
| C=C(OC)C(C)N.F | 2.13 ± 0.02 | 0.86 ± 0.02 | loss of hydrogen fluoride |
| CO/C(C)=C(/C)N.F | 2.43 ± 0.02 | 0.81 ± 0.03 | loss of hydrogen fluoride |
| C=CC(C)(F)OC.N | 3.08 ± 0.02 | 0.82 ± 0.02 | loss of ammonia |
| C/C(N)=C(/C)F.CO | 3.44 ± 0.02 | 1.06 ± 0.03 | loss of methanol |
| C.COC(C)(F)C=N | 3.78 ± 0.09 | 0.90 ± 0.02 | loss of methane |
| CO[C@@H](C)[C@@](C)(N)F | 4.14 ± 0.03 | -0.01 ± 0.02 |  |
| C=O.C[C@@H](N)[C@@H](C)F | 4.19 ± 0.09 | 0.83 ± 0.02 | loss of formaldehyde |

---

Start: N#C[BH-]=C=[NH2+].OCCNCF

| product | barrier (eV) | reaction energy (eV) | kind |
|---|---|---|---|
| N=C([BH-]=C=[NH2+])N(CF)CCO | 2.77 ± 0.03 | 0.06 ± 0.03 | addition |

---

Start: C=NC[C@H]1CC[C@@H]1C

| product | barrier (eV) | reaction energy (eV) | kind |
|---|---|---|---|
| C=NC.CC1=CCC1 | 2.47 ± 0.02 | 1.18 ± 0.02 |  |
| C=NC.CC1C=CC1 | 2.58 ± 0.03 | 1.31 ± 0.02 |  |
| C=CCCCCN=C | 2.97 ± 0.09 | -0.04 ± 0.02 |  |
| C[C@@]12CC[C@@H]1CNC2 | 4.03 ± 0.02 | -0.63 ± 0.02 |  |

---

Start: CC#C/C(N)=N/C(O)=S

| product | barrier (eV) | reaction energy (eV) | kind |
|---|---|---|---|
| CC#CC(=N)/N=C(/O)S | 0.54 ± 0.03 | 0.51 ± 0.03 | [1,5] hydrogen shift |
| CC#C/C(N)=[NH+]/C(=O)[S-] | 1.27 ± 0.03 | -0.01 ± 0.03 | [1,3] hydrogen shift |

---

Start: CCC[C@]1(O)CC[C@]1(Cl)ON

| product | barrier (eV) | reaction energy (eV) | kind |
|---|---|---|---|
| CCCC(O)(CCN)C(=O)Cl | 2.36 ± 0.09 | -2.23 ± 0.03 |  |
| CCCC1(O)CC=C1Cl.NO | 3.32 ± 0.03 | 1.15 ± 0.03 |  |
| CCCC1=CCC1(Cl)ON.O | 3.53 ± 0.03 | 0.86 ± 0.03 | loss of water |

---

Start: CC1=C(OC(C)F)CC1

| product | barrier (eV) | reaction energy (eV) | kind |
|---|---|---|---|
| C=C(C)C(=C)OC(C)F | 1.57 ± 0.03 | -0.33 ± 0.03 | ring opening |
| C=CF.CC1CCC1=O | 2.32 ± 0.03 | 0.58 ± 0.03 |  |
| C=COC1=C(C)CC1.F | 2.48 ± 0.03 | 0.98 ± 0.03 | loss of hydrogen fluoride |
| C=CF.CC1=C(O)CC1 | 3.33 ± 0.03 | 1.15 ± 0.03 |  |
| C=C=C(CC)OC(C)F | 4.63 ± 0.03 | 0.44 ± 0.03 |  |

---

Start: N=C=C(S)C=O.O=Cc1nonc1Cl

| product | barrier (eV) | reaction energy (eV) | kind |
|---|---|---|---|
| N=C(C(=S)C=O)C1(Cl)NON=C1C=O | 1.63 ± 0.05 | -0.02 ± 0.04 | addition |
| N#CC(=[SH+])C=O.[O-]Cc1nonc1Cl | 2.14 ± 0.10 | 1.87 ± 0.10 | hydrogen transfer between molecules |
| Clc1cnon1.N=C=C(C=O)SC=O | 2.72 ± 0.04 | -0.28 ± 0.04 |  |
| Clc1cnon1.N=C(C=O)C(=S)C=O | 2.83 ± 0.10 | 0.03 ± 0.04 |  |

---

Start: CCC1(F)C(=O)CCN1N

| product | barrier (eV) | reaction energy (eV) | kind |
|---|---|---|---|
| CCC1=C([O-])CC[N+]1=N.F | 1.27 ± 0.03 | 0.52 ± 0.03 | loss of hydrogen fluoride |
| CC/C(=N\N)C(=O)CCF | 3.46 ± 0.03 | 0.24 ± 0.03 |  |
| C=CC=O.CC/C(F)=N/N | 4.75 ± 0.09 | 1.29 ± 0.03 |  |

---

Start: C/C(N)=C\N=C=C=C(F)F

| product | barrier (eV) | reaction energy (eV) | kind |
|---|---|---|---|
| C=C(N)/C=N\C=C=C(F)F | 1.69 ± 0.03 | 0.25 ± 0.03 | [1,5] hydrogen shift |
| C[C@]1(N)C(=C(F)F)C2=N[C@@H]21 | 2.63 ± 0.03 | 2.40 ± 0.03 |  |
| CC(=N)CN=C=C=C(F)F | 2.71 ± 0.03 | 0.13 ± 0.03 | [1,3] hydrogen shift |
| CC(N)=C=N[C]C=C(F)F | 2.73 ± 0.03 | 0.97 ± 0.03 | [1,4] hydrogen shift |
| NC1C=NC(=C=C(F)F)C1 | 3.37 ± 0.03 | -0.45 ± 0.03 |  |
| CC(=N)/C=N/C=C=C(F)F | 3.70 ± 0.03 | -0.03 ± 0.03 | [1,5] hydrogen shift |

---

Start: C=COC(=O)C#CSCF

| product | barrier (eV) | reaction energy (eV) | kind |
|---|---|---|---|
| O=C=C=C(CC=O)SCF | 1.54 ± 0.03 | -0.22 ± 0.03 | [3,3] sigmatropic shift |
| C=COC(=O)C(=C=S)CF | 2.41 ± 0.03 | -0.93 ± 0.03 | [1,3] shift of a group |
| C=C=O.O=C=C=CSCF | 2.55 ± 0.03 | 0.83 ± 0.03 | loss of ketene |
| C=COC(=C=C=S)OCF | 2.56 ± 0.03 | 0.56 ± 0.03 | [1,5] shift of a group |
| C#C.O=C(O)C#CSCF | 2.74 ± 0.03 | 1.27 ± 0.03 | loss of acetylene |
| C=COC(O)=C=C1SC1F | 3.33 ± 0.03 | 1.12 ± 0.03 |  |